[1,3] shift of a group: 15 computed examples (gas phase, electronic energies; closed-shell steps only)

(barrier, reaction energy; kcal/mol)
C/N=C(O)/C(N)=C1/NS1 → C/N=C(\O)C1(N)SC1=N: 15.9 ± 2.1, -22.3 ± 0.6
CC1=C2OCC1OC2=C=N → C[C@]12C[C@H]1OC(=C=N)C2=O: 18.4 ± 2.2, -94.8 ± 2.1
CC1=C[C@H]2C[C@@H]1N2 → C[C@@]12C=CC[C@@H]1N2: 35.5 ± 2.1, -20.7 ± 0.5
CC1=C[C@H]2C[C@@H]1N2 → CC1=CN[C@@H]2C[C@H]12: 38.0 ± 2.1, -20.0 ± 0.5
C=C(CSC)C(=O)Br → CSCC(=C=O)CBr: 42.6 ± 0.6, 8.6 ± 0.6
C=C(C)C(C)[SiH2]N → C/C=C(/C)C[SiH2]N: 43.7 ± 0.5, -2.2 ± 0.5
CP1SNC(C)(F)/C1=C\Cl → CC1=C(C(F)Cl)P(C)SN1: 45.6 ± 0.7, -1.6 ± 0.7
C=C(C)C(C)(Cl)CN → C/C(CN)=C(/C)CCl: 47.6 ± 0.6, 4.1 ± 0.6
OC1=C(CF)CCS1 → C=C1CCSC1(O)F: 50.7 ± 0.6, -2.6 ± 0.6
C=COC#CC(=C)C → C=CC(=C=O)C(=C)C: 54.1 ± 0.3, -38.6 ± 0.3
CC(Cl)C#CC(N)=O → CC(Cl)C(N)=C=C=O: 62.3 ± 0.6, 1.9 ± 0.6
C#CC(=O)OC(C)C → CC(C)OC=C=C=O: 67.4 ± 0.3, 6.0 ± 0.3
CB(C)N(C)C(C)=N → CN/C(C)=N/B(C)C: 72.0 ± 0.6, -0.2 ± 0.6
CS/C(=C/[SiH3])C(C)CN → C/C=C(/SC)C([SiH3])CN: 76.8 ± 2.2, 6.2 ± 0.6
CC#CP(C)C(O)NC → CNC(O)P=C=C(C)C: 77.0 ± 2.1, 3.4 ± 0.6